Calculated reactions (electronic energies, gas phase; closed-shell steps only; machine-learned potential)

CP(C)CCC([SiH3])Cl
* CP(C)CCC[SiH2]Cl, barrier 51.0 ± 0.6 kcal/mol
* CP(C)C/C=C/[SiH3].Cl, barrier 56.2 ± 0.6 kcal/mol  (loss of hydrogen chloride)
* CP(C)CC([SiH3])CCl, barrier 71.1 ± 0.6 kcal/mol
* CP(C)CCC=[SiH2].Cl, barrier 73.1 ± 0.6 kcal/mol  (loss of hydrogen chloride)
* CP(C[SiH3])CCCCl, barrier 87.7 ± 0.6 kcal/mol

CCC1(Br)CCC(=N)S1
* CCC(S)(Br)CCC#N, barrier 63.5 ± 0.7 kcal/mol
* C/C=C(\Br)CCC(N)=S, barrier 68.6 ± 0.6 kcal/mol
* C/C=C(\Br)CCC(=N)S, barrier 69.1 ± 2.1 kcal/mol
* C/C=C(/Br)CCC(N)=S, barrier 69.2 ± 0.6 kcal/mol
* CCC(S)(Br)CC=C=N, barrier 69.9 ± 0.7 kcal/mol
* CCC1(Br)CC=C(N)S1, barrier 71.7 ± 0.6 kcal/mol  ([1,3] hydrogen shift)
* CCC(Br)(CC)SC#N, barrier 102.3 ± 0.6 kcal/mol

CC(C)=C=NCF
* C=NC(F)=C(C)C, barrier 58.5 ± 0.5 kcal/mol  ([1,3] shift of a group)
* CC(C)=C/N=C/F, barrier 68.1 ± 0.5 kcal/mol  ([1,3] hydrogen shift)
* C=C(C)/C=N/CF, barrier 70.4 ± 0.5 kcal/mol  ([1,3] hydrogen shift)